Computed reactions, easiest found (gas phase, no zero-point energy; reactants and products apart; closed-shell steps only; machine-learned potential)

C1CNCNC1.C=CC(S)NN

| product | barrier (eV) | reaction energy (eV) |
|---|---|---|
| C[C@@H](C1NCCCN1)[C@@H](S)NN | 4.01 ± 0.04 | -1.21 ± 0.04 |

---

N=CC(N)NN.O=CC12ON1C(=S)CS2

| product | barrier (eV) | reaction energy (eV) |
|---|---|---|
| N=CC(NN)NSC(=N)CSC(=O)C=O | 0.70 ± 0.10 | -2.44 ± 0.05 |

---

NCCOCS.OC1=CSOO1

| product | barrier (eV) | reaction energy (eV) |
|---|---|---|
| NCCOCS.O=C=CSOO | 1.32 ± 0.04 | -0.27 ± 0.04 |

---

C1=CNC2CC2=N1

| product | barrier (eV) | reaction energy (eV) |
|---|---|---|
| C=C1C=[NH+]C=C[N-]1 | 0.39 ± 0.02 | -1.09 ± 0.02 |
| C=C1N=C[C@@H]2N[C@H]12 | 0.96 ± 0.02 | -1.00 ± 0.02 |
| N=C/C=N\C1=CC1 | 1.72 ± 0.02 | +0.68 ± 0.02 |
| C1=N[C@@H]2C[C@H]2N=C1 | 2.51 ± 0.02 | +0.86 ± 0.02 |
| C1=NC2=CC2NC1 | 2.64 ± 0.02 | +0.72 ± 0.02 |

---

C=C1COC(O)(C(=O)F)S1

| product | barrier (eV) | reaction energy (eV) |
|---|---|---|
| C=C(S)COC(=O)C(=O)F | 1.74 ± 0.03 | -0.04 ± 0.03 |
| CC(=S)COC(=O)C(=O)F | 1.88 ± 0.03 | -0.21 ± 0.03 |
| C=C(CO)SC(=O)C(=O)F | 2.03 ± 0.03 | +0.19 ± 0.03 |
| O=C(O)C(=O)F.S=C1CC1 | 2.15 ± 0.03 | +1.27 ± 0.03 |

---

C[C@@H]1OCN[C@@]1(C)O[SiH3]

| product | barrier (eV) | reaction energy (eV) |
|---|---|---|
| C=N[C@@](C)(O[SiH3])[C@H](C)O | 2.92 ± 0.03 | +0.42 ± 0.03 |
| CCOC/N=C(/C)O[SiH3] | 4.50 ± 0.03 | +0.52 ± 0.03 |